Calculated relative energies of isomers, kcal/mol (gas phase, electronic energies; best shapes found; machine-learned potential, ±0.6 kcal/mol)

C=CCC(C)N=C=O  0.0
C=CCC1CC(=O)N1  8.0
C=CCC1CC(O)=N1  23.6
C=CCC(N)C=C=O  25.7